Computed reactions, easiest found (gas phase, no zero-point energy; relative to separate molecules; closed-shell steps only)

{"reactant": "CC#N.COO", "reactions_kj_mol": [{"product": "COOC(C)=N", "barrier": 208, "reaction_energy": -45, "error": 2, "type": "addition"}, {"product": "CC(C)=NOO", "barrier": 377, "reaction_energy": 61, "error": 2}]}
{"reactant": "C=COC.N#CCc1ccc(F)cc1", "reactions_kj_mol": [{"product": "CO[C@@H]1C[C@]2(F)C=C[C@@]1(CC#N)C=C2", "barrier": 159, "reaction_energy": -1, "error": 4, "type": "[4+2] cycloaddition"}, {"product": "CO[C@@H](C)[C@H]1C=C(F)C=C/C1=C\\C#N", "barrier": 167, "reaction_energy": 13, "error": 4, "type": "addition"}, {"product": "CO[C@@H](C)[C@H](C#N)c1ccc(F)cc1", "barrier": 246, "reaction_energy": -96, "error": 9, "type": "addition"}]}
{"reactant": "C=COC.CC(=O)NCC#N", "reactions_kj_mol": [{"product": "COC(C)O/C(C)=N\\CC#N", "barrier": 162, "reaction_energy": -20, "error": 3, "type": "addition"}]}
{"reactant": "C=COC.N#CCC1CO1", "reactions_kj_mol": [{"product": "CO[C@@H](C)N=C=C[C@H]1CO1", "barrier": 159, "reaction_energy": 14, "error": 3, "type": "addition"}, {"product": "CO[C@@H](C)N=C=C[C@@H]1CO1", "barrier": 175, "reaction_energy": 15, "error": 3, "type": "addition"}, {"product": "COCCN=C=CC1CO1", "barrier": 211, "reaction_energy": 36, "error": 3, "type": "addition"}]}
{"reactant": "C=COC.CP(C)CC#N", "reactions_kj_mol": [{"product": "COC(C)N=C=CP(C)C", "barrier": 155, "reaction_energy": 11, "error": 3, "type": "addition"}, {"product": "COCCN=C=CP(C)C", "barrier": 220, "reaction_energy": 38, "error": 3, "type": "addition"}, {"product": "COC(C)CP(C)CC#N", "barrier": 325, "reaction_energy": -91, "error": 3, "type": "addition"}]}
{"reactant": "C=COC.N#CCc1ccco1", "reactions_kj_mol": [{"product": "CO[C@@H](C)[C@@H]1C=CO/C1=C/C#N", "barrier": 146, "reaction_energy": -53, "error": 4, "type": "addition"}, {"product": "COCCN=C=Cc1ccco1", "barrier": 201, "reaction_energy": 29, "error": 4, "type": "addition"}, {"product": "C=C(OC)C1(CC#N)C=CCO1", "barrier": 231, "reaction_energy": -35, "error": 4, "type": "addition"}, {"product": "C=C(OC)[C@@H]1C=C[C@@H](CC#N)O1", "barrier": 247, "reaction_energy": -34, "error": 4, "type": "addition"}, {"product": "C/N=C(\\CC=O)Cc1ccco1", "barrier": 312, "reaction_energy": -79, "error": 9}]}
{"reactant": "C=COC.COc1ccc(CC#N)cc1", "reactions_kj_mol": [{"product": "CO[C@@H]1C[C@]2(CC#N)C=C[C@@]1(OC)C=C2", "barrier": 161, "reaction_energy": 24, "error": 4, "type": "[4+2] cycloaddition"}]}
{"reactant": "C=COC.N#CCCc1ccccc1", "reactions_kj_mol": [{"product": "COC(C)N=C=CCc1ccccc1", "barrier": 170, "reaction_energy": 19, "error": 4, "type": "addition"}]}
{"reactant": "C=COC.N#CCCC(=O)O", "reactions_kj_mol": [{"product": "COC(C)OC(=O)CCC#N", "barrier": 89, "reaction_energy": -81, "error": 3, "type": "addition"}, {"product": "COCCO/C(O)=C/CC#N", "barrier": 239, "reaction_energy": 75, "error": 3, "type": "addition"}]}
{"reactant": "CN.CN(C)CC#N", "reactions_kj_mol": [{"product": "CNC(=N)CN(C)C", "barrier": 221, "reaction_energy": -67, "error": 2, "type": "addition"}]}
{"reactant": "CN.N#CCCCO", "reactions_kj_mol": [{"product": "CNC(=N)CCCO", "barrier": 224, "reaction_energy": -50, "error": 2, "type": "addition"}, {"product": "N=C(CN)CCCO", "barrier": 407, "reaction_energy": -31, "error": 3, "type": "addition"}]}
{"reactant": "BC.Cc1ccc(CC#N)cc1", "reactions_kj_mol": [{"product": "CB[C@]1(C)C=C[C@@H](CC#N)C=C1", "barrier": 170, "reaction_energy": 9, "error": 4, "type": "addition"}]}